Loss of methane, calculated (electronic energies, gas phase; closed-shell steps only; machine-learned potential)

barrier in kcal/mol
C[Si](C)(Cl)CC(F)(F)F | C.C/[Si](Cl)=C\C(F)(F)F | 90 ± 1
CC1C(P)=C1C=O | C.O=CC1=CC1=P | 81 ± 1
CSC(N)C(C)C | C.C[C@@H]1CS[C@H]1N | 94 ± 2
C=C(O[C@@H](C)C#CC)[C@@H](C)O | C.C=C(C=O)OC(C)C#CC | 90 ± 1
CSC(F)(CN)C(C)=N | C.CSC(F)(C#N)CN | 112 ± 1
CC(O)NC=S | C.O=CNC=S | 90 ± 1
COCOC1=NCSC1=O | C.O=COC1=NCSC1=O | 88 ± 2
CC=C=C(N)NCC | C.C#CC(=N)NCC | 72 ± 1
C[C@@H](O)[C@H]1CCS1 | C.O=CC1CCS1 | 92 ± 1
CO/C(=C/S)C(C)C | C.C/C=C(\C=S)OC | 73 ± 1